Calculated barriers (gas phase, no zero-point energy; from a machine-learned potential, ±0.6 kcal/mol)

reactant: CN[C@H](F)[C@@H](C)S
product: C/N=C/C(C)S.F
barrier: 39 kcal/mol

reactant: CN[C@H](F)[C@@H](C)S
product: CC=S.CNCF
barrier: 110 kcal/mol

---

reactant: C#CCC(O)S
product: C=C=C.OC=S
barrier: 38 kcal/mol

reactant: C#CCC(O)S
product: C#CCC=S.O
barrier: 42 kcal/mol

reactant: C#CCC(O)S
product: C=C=C.O=CS
barrier: 45 kcal/mol

reactant: C#CCC(O)S
product: C#CCC=O.S
barrier: 51 kcal/mol

---

reactant: C#CCC(C)(O)CCF
product: C=C=C.CC(=O)CCF
barrier: 46 kcal/mol

reactant: C#CCC(C)(O)CCF
product: C#CCC(C)(O)C=C.F
barrier: 64 kcal/mol

reactant: C#CCC(C)(O)CCF
product: C=C(O)CCF.C=C=C
barrier: 65 kcal/mol

reactant: C#CCC(C)(O)CCF
product: C#C/C=C(\C)CCF.O
barrier: 67 kcal/mol

reactant: C#CCC(C)(O)CCF
product: C#CC/C(C)=C\CF.O
barrier: 71 kcal/mol

reactant: C#CCC(C)(O)CCF
product: C#CC.CC(=O)CCF
barrier: 88 kcal/mol

reactant: C#CCC(C)(O)CCF
product: C.C#CCC(=O)CCF
barrier: 90 kcal/mol

reactant: C#CCC(C)(O)CCF
product: C#CCC(C)=O.CCF
barrier: 90 kcal/mol